Partners for ClC1=CC1: lowest computed barriers found (electronic energies, gas phase; relative to separate molecules; from a machine-learned potential)

- formonitrile oxide → Cl[C@@]12C=NO[C@@H]1C2 (barrier 10.8 ± 0.5 kcal/mol, reaction energy -69.8 ± 0.5 kcal/mol)
- furan → Cl[C@@]12C[C@@H]1[C@@H]1C=C[C@H]2O1 (barrier 14.4 ± 0.6 kcal/mol, reaction energy -30.8 ± 0.6 kcal/mol)
- isoprene → CC1=CC[C@@H]2C[C@]2(Cl)C1 (barrier 15.8 ± 0.6 kcal/mol, reaction energy -73.7 ± 0.6 kcal/mol)
- vinyl alcohol → O=CCC1(Cl)CC1 (barrier 17.8 ± 0.5 kcal/mol, reaction energy -59.7 ± 0.5 kcal/mol)
- hydrogen bromide → Cl/C=C/CBr (barrier 22.8 ± 0.3 kcal/mol, reaction energy -53.9 ± 0.4 kcal/mol)
- phenol → O[C@]12C=C[C@H](C=C1)[C@@]1(Cl)C[C@@H]21 (barrier 22.9 ± 0.8 kcal/mol, reaction energy -20.4 ± 0.8 kcal/mol)